Easiest reactions found, calculated (electronic energies, gas phase; relative to separate molecules; ±0.7 kcal/mol)

product, barrier, reaction energy (kcal/mol)

**Br.CC(=O)OCN=C=N**
CC(=O)OCNC(=N)Br	9.0	-22.6
CC(=O)OC/N=C(/N)Br	9.4	-18.8